Reactions found by calculation (electronic energies, gas phase; relative to separate molecules; products apart, ions in contact; closed-shell steps only; machine-learned potential)

C[N:1]1C=C1CO.O1C2P1[O:4][O:3][CH2:2]2>>C[NH+:1]1C=C1CO.O1C([CH:2]=[O:3])P1[O-:4]
broken C2–H5, O3–O4; formed N1–H5
activation energy 19 ± 4 kJ/mol   ΔE = -356 ± 4 kJ/mol

C1OOP2[O:3][CH:4]12.CN1[CH:1]=[C:2]1CO>>CN1[C@H:1]2[C@:2]1(CO)[O:3]P1OOC[C@H:4]12
broken O3–C4; formed C1–C4, C2–O3
activation energy 143 ± 4 kJ/mol   ΔE = -365 ± 4 kJ/mol


C=C[CH2:1][S:2]/[CH:3]=C\c1ccc(OC)cc1>>C=C[CH:1]=[S:2].COc1ccc(C=[CH2:3])cc1
broken C1–H4, S2–C3; formed C3–H4
activation energy 283 ± 9 kJ/mol   ΔE = 82 ± 4 kJ/mol


C=C(C)/[CH:4]=C/[S:3][CH:2](C=[CH2:1])OC(F)(F)F>>C=C(C)[CH:4](C=[S:3])[CH2:1]/C=[CH:2]/OC(F)(F)F
broken C2–S3; formed C1–C4
activation energy 115 ± 4 kJ/mol   ΔE = 4 ± 4 kJ/mol


N#C[CH:2](C=[CH2:1])[S:3]/C=[CH:4]/Oc1ccccc1>>N#C/[CH:2]=C\[CH2:1][CH:4](C=[S:3])Oc1ccccc1
broken C2–S3; formed C1–C4
activation energy 127 ± 4 kJ/mol   ΔE = -19 ± 4 kJ/mol


Cl[C@H]1CN=[C:1]2N=C[CH2:2][NH:3][C@H:4]12>>ClC(CN=[C:1]=NC=[CH2:2])[CH:4]=[NH:3]
broken C1–C4, C2–N3
activation energy 238 ± 3 kJ/mol   ΔE = 102 ± 3 kJ/mol

Cl[C@H]1C[N:1]=C2N=C[CH2:2]N[C@@H]21>>Cl[C@H]1C[NH:1]C2=NC=[CH:2]N[C@@H]21
broken C2–H3; formed N1–H3
activation energy 290 ± 3 kJ/mol   ΔE = -33 ± 3 kJ/mol

Cl[C@H]1CN=[C:1]2N=[CH:2]C[NH:3][C@H:4]12>>ClC1CN=[C:1]=N[CH2:2]C/[N:3]=[CH:4]\1
broken C1–C4, N3–H5; formed C2–H5
activation energy 316 ± 3 kJ/mol   ΔE = 65 ± 3 kJ/mol

Cl[C@H:1]1CN=C2N=CC[NH:2][C@@H:3]21>>Cl[CH2:1]C/N=C1/N=CC[N:2]=[CH:3]1
broken C1–C3, N2–H4; formed C1–H4
activation energy 431 ± 3 kJ/mol   ΔE = 54 ± 3 kJ/mol

Cl[C@H]1CN=[C:1]2N=[CH:2]C[NH:3][C@H:4]12>>Cl[C@H]1CN=[C:1]=N[C@@H:2]2C[N:3]2[CH2:4]1
broken C1–C4, N3–H5; formed C2–N3, C4–H5
activation energy 456 ± 3 kJ/mol   ΔE = 166 ± 3 kJ/mol


C[C@H:1]1[N:2](N)[CH2:3]C=C(N)[C@@:4]1(C)N>>C/[C:4](N)=C(\N)C=[CH2:3].C/[CH:1]=[N:2]/N
broken C1–C4, N2–C3
activation energy 237 ± 3 kJ/mol   ΔE = 116 ± 3 kJ/mol

C[C@@H]1[C@](C)(N)C(N)=C[CH2:3][N:1]1[NH2:2]>>C[C@@H]1[C@](C)(N)C(N)=C[CH:3]=[N:1]1.[NH3:2]
broken N1–N2, C3–H4; formed N2–H4
activation energy 301 ± 3 kJ/mol   ΔE = -75 ± 3 kJ/mol

C[C@H]1N(N)CC=[C:1](N)[C@@:2]1(C)[NH2:3]>>CC(N(N)C/C=[CH:1]/N)[C:2](C)=[NH:3]
broken C1–C2, N3–H4; formed C1–H4
activation energy 446 ± 3 kJ/mol   ΔE = 82 ± 3 kJ/mol


O=CCC(=[CH2:1])[CH2:2][O:3][CH3:4]>>O=CCC([CH3:1])=[CH2:2].[O:3]=[CH2:4]
broken C2–O3, C4–H5; formed C1–H5
activation energy 210 ± 2 kJ/mol   ΔE = 33 ± 1 kJ/mol

CO[CH2:4]C(C[CH:2]=[O:3])=[CH2:1]>>CO[CH:4]=C1C[CH:2]([OH:3])[CH2:1]1
broken C4–H5; formed C1–C2, O3–H5
activation energy 257 ± 1 kJ/mol   ΔE = 56 ± 1 kJ/mol

C=C(COC)[CH2:1]C=[O:2]>>C=C(COC)/[CH:1]=C/[OH:2]
broken C1–H3; formed O2–H3
activation energy 283 ± 1 kJ/mol   ΔE = 22 ± 1 kJ/mol

CO[CH2:4]C(C[CH:2]=[O:3])=[CH2:1]>>CO/[CH:4]=C1/C[CH2:2][O:3][CH2:1]1
broken C4–H5; formed C1–O3, C2–H5
activation energy 290 ± 9 kJ/mol   ΔE = 6 ± 1 kJ/mol

COCC(=[CH2:1])[CH2:2][CH:3]=[O:4]>>COCC1=[CH:2][CH2:3][O:4][CH2:1]1
broken C2–H5; formed C1–O4, C3–H5
activation energy 292 ± 8 kJ/mol   ΔE = 13 ± 1 kJ/mol

CO[CH2:4]C(C[CH:2]=[O:3])=[CH2:1]>>CO/[CH:4]=C1\C[CH2:2][O:3][CH2:1]1
broken C4–H5; formed C1–O3, C2–H5
activation energy 302 ± 8 kJ/mol   ΔE = 7 ± 1 kJ/mol


CO[CH:1]([CH3:2])[CH2:3]C#[C:4]SC>>CO[CH:1]=[CH2:2].CS[CH:4]=C=[CH2:3]
broken C1–C3, C2–H5; formed C4–H5
activation energy 261 ± 3 kJ/mol   ΔE = 96 ± 3 kJ/mol

COC(C)C[C:1]#C[S:2][CH3:3]>>COC(C)C[C:1](=C=[S:2])[CH3:3]
broken S2–C3; formed C1–C3
activation energy 270 ± 9 kJ/mol   ΔE = -57 ± 3 kJ/mol

COC(C)C[C:1]#CS[CH3:2]>>COC(C)C/[CH:1]=[C-]/[S+]=[CH2:2]
broken C2–H3; formed C1–H3
activation energy 291 ± 3 kJ/mol   ΔE = 158 ± 3 kJ/mol

CSC#CC[CH:2]([O:1]C)[CH3:3]>>CSC#CC[CH:2]=[CH2:3].C[OH:1]
broken O1–C2, C3–H4; formed O1–H4
activation energy 293 ± 3 kJ/mol   ΔE = 83 ± 3 kJ/mol


NO[CH:2]([CH3:1])[O:3]C=[O:4]>>C(=[O:3])[OH:4].NO[CH:2]=[CH2:1]
broken C1–H5, C2–O3; formed O4–H5
activation energy 171 ± 2 kJ/mol   ΔE = 90 ± 2 kJ/mol

N[O:3][CH:2](OC=O)[CH3:1]>>N[OH:3].O=CO[CH:2]=[CH2:1]
broken C1–H4, C2–O3; formed O3–H4
activation energy 303 ± 2 kJ/mol   ΔE = 119 ± 2 kJ/mol


C[C:1](S[S:3][N:4]=O)=[S:2]>>C[C:1]1([S:2][N:4]=O)S[S:3]1
broken S3–N4; formed C1–S3, S2–N4
activation energy 116 ± 3 kJ/mol   ΔE = 33 ± 2 kJ/mol

C[C:1](=S)[S:2]S[N:3]=[O:4]>>C[C:1](=S)[O:4][N:3]1S[S:2]1
broken C1–S2; formed C1–O4, S2–N3
activation energy 231 ± 2 kJ/mol   ΔE = 109 ± 2 kJ/mol

O=[N:3][S:2]SC(=S)[CH3:1]>>O=[N:3][CH2:1]C(=S)S[SH:2]
broken C1–H4, S2–N3; formed C1–N3, S2–H4
activation energy 236 ± 3 kJ/mol   ΔE = 44 ± 2 kJ/mol

O=NSSC([CH3:1])=[S:2]>>O=NSSC(=[CH2:1])[SH:2]
broken C1–H3; formed S2–H3
activation energy 245 ± 2 kJ/mol   ΔE = 36 ± 2 kJ/mol


C[C@@](C=O)(CO)[C@H:3]([O:2]C#[CH:1])[OH:4]>>C(=[CH2:1])=[O:2].CC(C=O)(CO)[CH:3]=[O:4]
broken O2–C3, O4–H5; formed C1–H5
activation energy 85 ± 2 kJ/mol   ΔE = -84 ± 2 kJ/mol

C#C[O:1][C@@H:2]([C@](C)(C=O)CO)[OH:3]>>C#C[OH:1].CC(C=O)(CO)[CH:2]=[O:3]
broken O1–C2, O3–H4; formed O1–H4
activation energy 175 ± 2 kJ/mol   ΔE = 57 ± 2 kJ/mol

C#CO[C@H](O)[C@:1](C)(C=O)[CH2:2][OH:3]>>C#CO[C@H](O)[C@H:1](C)C=O.[CH2:2]=[O:3]
broken C1–C2, O3–H4; formed C1–H4
activation energy 395 ± 2 kJ/mol   ΔE = 82 ± 2 kJ/mol


CC[C:1](CN)([CH2:2]C)[S:3]C>>CC/[C:1](CN)=[CH:2]/C.C[SH:3]
broken C1–S3, C2–H4; formed S3–H4
activation energy 279 ± 3 kJ/mol   ΔE = 92 ± 3 kJ/mol

CC[C:2](CN)([CH2:1]C)[S:3]C>>CC/[C:2](CN)=[CH:1]\C.C[SH:3]
broken C1–H4, C2–S3; formed S3–H4
activation energy 283 ± 3 kJ/mol   ΔE = 87 ± 3 kJ/mol

CC[C:1](CC)([CH2:2][NH2:3])[S:4]C>>CC[C:1](CC)([CH2:2][S:4]C)[NH2:3]
broken C1–S4, C2–N3; formed C1–N3, C2–S4
activation energy 352 ± 3 kJ/mol   ΔE = -12 ± 3 kJ/mol

CC[C:1](CC)(SC)[CH2:2][NH2:3]>>CC[CH:1](CC)SC.[CH2:2]=[NH:3]
broken C1–C2, N3–H4; formed C1–H4
activation energy 426 ± 3 kJ/mol   ΔE = 91 ± 3 kJ/mol

CC[C:3](CN)(SC)[CH2:2][CH3:1]>>CC[CH:3](CN)SC.[CH2:1]=[CH2:2]
broken C1–H4, C2–C3; formed C3–H4
activation energy 453 ± 3 kJ/mol   ΔE = 103 ± 3 kJ/mol